Computed reactions and their energies (gas phase, electronic energies; closed-shell steps only; machine-learned potential, ±0.02 eV)

C=C[C@@H]1C[C@H:1]([CH3:2])[O:3]C1=[CH2:4] → C=CC(C[CH:1]=[CH2:2])C(=[O:3])[CH3:4] (rearrangement): broken C1–O3, C2–H5; formed C4–H5; reaction energy 0.13 eV

CC[C@H](NN)[C@@](C)([NH2:1])[SH:2] → CC[C@H](NN)[C@@](C)([NH3+:1])[S-:2] ([1,3] hydrogen shift): broken S2–H3; formed N1–H3; reaction energy 0.61 eV